Computed reactions, easiest found (gas phase, electronic energies; relative to separate molecules; from a machine-learned potential, ±0.8 kcal/mol)

Reactant: C/C(O)=C(/N)F.O=C1CC1OO
Product: C[C@](O)(C(=N)F)[C@@]1(O)C[C@@H]1OO
Barrier: 15 kcal/mol
Reaction energy: -39 kcal/mol